Isomers, calculated energies in kJ/mol (electronic energies, gas phase; best shapes found; from a machine-learned potential, ±3 kJ/mol)

| isomer | energy |
|---|---|
| C=CC(=O)[C@@H](C)S[C@H](N)PC | 0 |
| C=C/C(O)=C(/C)SC(N)PC | 20 |
| C/C=C([O-])/C(C)=[S+]\C(N)PC | 120 |

| isomer | energy |
|---|---|
| COCC(O)/C([O-])=C/C(F)(F)F | 0 |
| COC/C(O)=C(\[O-])CC(F)(F)F | 50 |
| COCC([O-])C(=O)CC(F)(F)F | 62 |
| COC(C[O-])C(=O)CC(F)(F)F | 82 |
| CO[CH-]C(O)C(=O)CC(F)(F)F | 176 |
| COCC([C-]=O)OCC(F)(F)F | 237 |

| isomer | energy |
|---|---|
| C=C1CC(=S)[C@@H](N)[C@H]1C(=O)Cl | 0 |
| C=C1CC(=S)[C@@H](N)C(=O)[C@@H]1Cl | 17 |
| CC1=COC(Cl)=C(N)C(=S)C1 | 66 |
| C=C1C=C(S)[C@@H](N)[C@@]2(Cl)O[C@@H]12 | 82 |
| C=C1CC(S)=C(N)[C@@]2(Cl)O[C@@H]12 | 93 |
| C[C@@]12CC(=S)[C@@H](N1)[C@@]1(Cl)O[C@H]12 | 96 |
| C=C1CC(=S)[C@@H](N)[C@@]2(Cl)O[C@@H]12 | 114 |

| isomer | energy |
|---|---|
| C=C1C(=O)[C@@](C)(S)N[C@H]1C | 0 |
| C=C[C@@]1(C)S[C@](C)(N)C1=O | 28 |
| C=CC(=C)C(=O)C(C)(N)S | 59 |
| C=CC(=C)C(=O)C(C)([NH3+])[S-] | 122 |

| isomer | energy |
|---|---|
| C=CC1CCC(CN)=CS1 | 0 |
| CC1C=CCC(CN)=CS1 | 9 |
| C=C/C=C\CC(C=S)CN | 78 |
| NC[C@@H](C=S)C[C@@H]1C=CC1 | 128 |

| isomer | energy |
|---|---|
| CBC1C=NCCC1 | 0 |
| C=N/C=C(/BC)CC | 55 |
| CBC1(CC)C=NC1 | 104 |